Isomers, calculated energies in kcal/mol (electronic energies, gas phase; best shapes found; from a machine-learned potential, ±0.5 kcal/mol)

CCN(C)/N=C/N  0.0
CCN(C)NC=N  4.5
CC[NH+](C)/N=[C-]/N  39.5